Computed reactions and their energies (electronic energies, gas phase; reactants and products apart; from a machine-learned potential, ±0.03 eV)

reaction, reaction energy (eV)
C1=N[C@H]2O[C@H]2C1.O=C1NCCO1 >> C1COC(O[C@H]2C[C@@H]3O[C@@H]3N2)=N1  -0.10
C1=N[C@H]2O[C@H]2C1.O=C1NCCO1 >> O=C1OCCN1[C@H]1CC=N[C@H]1O  -1.56
C1=N[C@H]2O[C@H]2C1.O=C1NCCO1 >> O=C1NC[C@H]([C@H]2CC=N[C@H]2O)O1  -1.82
C=CC(C(F)F)S(C)=O >> C/C=C/C(F)F.C=S=O  +0.57
C=CC(C(F)F)S(C)=O >> C=CC=C(F)F.CSO  +0.83
C=CC(C(F)F)S(C)=O >> C=C[C-](C(F)F)[S+](C)O  +0.94
C=CC(C(F)F)S(C)=O >> C=CC(C(F)F)[S+]([CH2-])O  +1.27
C=CC(C(F)F)S(C)=O >> C=C/C(=C\F)S(C)=O.F  +0.75
C=CC(C(F)F)S(C)=O >> C[S+]1OCC[C-]1C(F)F  +1.00
C/C=N/CC#N.SC1=CC1Br >> C/C=N/CC(=N)[C@H]1C(=S)[C@H]1Br  -0.75
C/C=N/CC#N.SC1=CC1Br >> C[C@H](/N=C\C#N)[C@@H]1[C@@H](S)[C@H]1Br  -1.63
C/C=N/CC#N.SC1=CC1Br >> C/C=N/C/C=N/C1C(S)=C1Br  +0.05
C/C=N/CC#N.SC1=CC1Br >> C/C=N/C/C=N/C1(S)C=C1Br  +0.20